NC(=O)c1ccco1 with 10 partners: lowest computed barriers found (gas phase, electronic energies; reactants and products apart; closed-shell steps only; from a machine-learned potential, ±0.7 kcal/mol)

- phosphine → NC(=O)C1(P)C=CCO1 (barrier 42.4 kcal/mol, reaction energy -2.5 kcal/mol)
- methyl azide → CN1N=N[C@@H]2C=CO[C@@]21C(N)=O (barrier 25.8 kcal/mol, reaction energy -13.1 kcal/mol)
- hydrogen fluoride → N/C(O)=C1\OC=CC1F (barrier 35.8 kcal/mol, reaction energy +28.5 kcal/mol)
- borane → BC1C=C(C(N)=O)OC1 (barrier 1.9 kcal/mol, reaction energy -16.1 kcal/mol)
- ozone → NC(=O)C1=C[C@@H]2OOO[C@@H]2O1 (barrier 8.1 kcal/mol, reaction energy -45.5 kcal/mol)
- hydroxylamine → N.O=C(NO)c1ccco1 (barrier 52.5 kcal/mol, reaction energy 0.0 kcal/mol)
- isoprene → C=C(C)[C@@H]1C[C@]2(C(N)=O)C=C[C@H]1O2 (barrier 24.7 kcal/mol, reaction energy -8.9 kcal/mol)
- cyclopentadiene → NC(=O)[C@@]12OC=C[C@@H]1[C@@H]1C=C[C@H]2C1 (barrier 21.3 kcal/mol, reaction energy -13.9 kcal/mol)
- vinyl alcohol → NC(=O)C1=CCC(CC=O)O1 (barrier 35.8 kcal/mol, reaction energy -14.0 kcal/mol)
- hydrogen bromide → NC(=O)[C@@H]1OC=C[C@H]1Br (barrier 26.7 kcal/mol, reaction energy -1.6 kcal/mol)